Isomers by computed energy, kJ/mol (electronic energies, gas phase; best shapes found; ±2 kJ/mol)

C=CC1CS(=O)(=O)C1 < C=C=CCS(C)(=O)=O < CC1=CC=S(C)(=O)O1 < C=C1CCS(=C)(=O)O1 < C=S1(=O)CC=CCO1 < C=C=CC=S(C)(=O)O < C#CCOS(=C)(C)=O
0, 49, 134, 147, 155, 237, 300

---

C/C(=C\C=O)CF < C[C@@]1(CF)[C@@H]2O[C@@H]21 < [CH]O/C=C(/C)CF
0, 233, 301

---

C=C1C/C(=C\CC)C1C < C/C=C/[C@@]12C[C@]1(C)[C@H]2C < CC[C@@H]1C[C@]23C[C@]12[C@@H]3C
0, 51, 116

---

C=C(OC)/C(C)=N/C < C=C(OC)/C(C)=N\C < COC1=C(C)N(C)C1 < [CH2-]C1=C(OC)C[NH+]1C
0, 3, 78, 290